Computed reactions and their energies (gas phase, electronic energies; products apart; from a machine-learned potential, ±3 kJ/mol)

C=C/[C:1](O[C:2](Cl)=[C:3]=O)=C(\C)[OH:4]>>C=C[C@@:1]1(C(C)=[O:4])O[C@@H:2](Cl)[C:3]1=O
broken O4-H5; formed C1-C3, C2-H5
energy change -95 kJ/mol

O=C=C(Cl)O/C(C=[CH2:1])=C(\O)[CH3:2]>>O=C=C(Cl)O/C(=C/[CH3:1])C(O)=[CH2:2]
broken C2-H3; formed C1-H3
energy change 19 kJ/mol

C=C/C(O[C:1](Cl)=[C:2]=O)=C(\C)[OH:3]>>C=CC1=C(C)[O:3][C:2](=O)[CH:1](Cl)O1
broken O3-H4; formed C1-H4, C2-O3
energy change -180 kJ/mol

C=C/C([O:1][C:2](Cl)=C=[O:3])=[C:4](\C)O>>C=CC(=[O:1])[C:4](C)(O)[O:3]C#[C:2]Cl
broken O1-C2; formed O3-C4
energy change 44 kJ/mol

C=C/C(=C(\C)[OH:3])[O:1]C(Cl)=[C:2]=O>>C=CC1=C(C)[O:3][C:2]([O-])=C(Cl)[OH+:1]1
broken O3-H4; formed O1-H4, C2-O3
energy change 134 kJ/mol

C=[CH:1]/[C:2](=C(\C)O)[O:3]C(Cl)=[C:4]=O>>C=[C:1]=[C:2]=C(C)O.O=[CH:4]C(Cl)=[O:3]
broken C1-H5, C2-O3; formed C4-H5
energy change 49 kJ/mol

CC[C@@H](C)O[C@:1](C)([NH2:2])[Cl:3]>>CCC(C)O[C:1](C)=[NH:2].[ClH:3]
broken C1-Cl3, N2-H4; formed Cl3-H4
energy change 25 kJ/mol

CC[C@@H:1]([CH3:2])[O:3][C@](C)(N)Cl>>CC(N)(Cl)[OH:3].CC[CH:1]=[CH2:2]
broken C1-O3, C2-H4; formed O3-H4
energy change 74 kJ/mol

CC[C@@H](C)[O:1][C@:2](N)(Cl)[CH3:3]>>CCC(C)[OH:1].N[C:2](Cl)=[CH2:3]
broken O1-C2, C3-H4; formed O1-H4
energy change 98 kJ/mol

CC[C@@H](C)O[C@:1](Cl)([CH3:2])[NH2:3]>>CCC(C)O[C:1](Cl)=[NH:3].[CH4:2]
broken C1-C2, N3-H4; formed C2-H4
energy change 47 kJ/mol